Computed reactions and their energies (gas phase, electronic energies; products apart, ions in contact; closed-shell steps only)

Start: OC(=[OH+])Cc1ccncc1
* O.[O+]#CCc1ccncc1, energy change 16.8 ± 0.7 kcal/mol  (loss of water)

---

Start: B[SiH2]C(=C=C)C(=O)F
* [BH3-][SiH](F)C(=C=C)C#[O+], energy change -8.5 ± 0.6 kcal/mol
* B[SiH2]/C(C#C)=C(/O)F, energy change 18.2 ± 0.6 kcal/mol  ([1,5] hydrogen shift)

---

Start: C=C=C1C(=N)CC1=S
* C#CC1=C(S)CC1=N, energy change 0.6 ± 0.6 kcal/mol  ([1,5] hydrogen shift)
* CC#CC(=S)CC#N, energy change -19.0 ± 0.6 kcal/mol
* C=C=C(C#[NH+])C(=C)[S-], energy change 44.6 ± 2.1 kcal/mol  (ring opening)
* C=C=C1C(=N)C=C1S, energy change 3.7 ± 0.6 kcal/mol
* C=C=CC(=S)CC#N, energy change -20.1 ± 0.6 kcal/mol

---

Start: N#COC1C=CCN1
* O=C=NC1C=CNC1, energy change -20.8 ± 0.6 kcal/mol  ([3,3] sigmatropic shift)

---

Start: CN1[C@]2(C)O[C@]12C(=S)N=C=S
* C/N=C(/C(C)=O)C(=S)N=C=S, energy change -64.1 ± 0.8 kcal/mol
* C/N=C(\C)C(=O)C(=S)N=C=S, energy change -62.0 ± 0.8 kcal/mol
* CN1[C@]2(C)O[C@]12C1=NC(=S)S1, energy change 16.5 ± 0.8 kcal/mol  (ring closure (ring of 4))

---

Start: CCN(CN)C(C)CO
* C=C.CC(CO)NCN, energy change 22.4 ± 0.6 kcal/mol  (loss of ethylene)
* C=C(C)N(CC)CN.O, energy change 6.7 ± 0.6 kcal/mol  (loss of water)
* C=NCC.CC(N)CO, energy change 14.2 ± 0.6 kcal/mol
* C=O.CCN(CC)CN, energy change 22.2 ± 0.6 kcal/mol  (loss of formaldehyde)